Isomers by computed energy, kJ/mol (electronic energies, gas phase; best shapes found; machine-learned potential, ±2 kJ/mol)

| isomer | energy |
|---|---|
| C/C=C\[NH+]=C/OC | 0 |
| C=C/C=[NH+]/COC | 39 |
| C=[NH+]/C=C\COC | 53 |
| COC[NH+]1C=CC1 | 132 |
| C=C/C=N/C[OH+]C | 156 |

| isomer | energy |
|---|---|
| C[C@H]1N[C@@H](C)N(C)NO1 | 0 |
| C=CN(C)NOC(C)N | 54 |
| C=CNC(C)ONNC | 74 |
| C/C=N/C(C)N(C)[NH2+][O-] | 102 |

| isomer | energy |
|---|---|
| CC(=O)NSC=O | 0 |
| C/C(O)=N/OC=S | 155 |
| CC(=O)NOC=S | 158 |
| CC1=NOC(S)O1 | 158 |
| C=C1NOC(S)O1 | 250 |

| isomer | energy |
|---|---|
| CC(=O)/C=C(/S)CS | 0 |
| CC(=O)C/C(S)=C/S | 1 |
| C/C(O)=C/C(S)=C/S | 25 |
| C=C(O)/C=C(\S)CS | 44 |
| C[C@]1(O)C=C(S)[C@H]1S | 75 |

| isomer | energy |
|---|---|
| CCCPN(C)C(C)=O | 0 |
| CCC(PNC)C(C)=O | 45 |
| CC[C@H]1PN(C)[C@]1(C)O | 75 |
| C=N[C@](C)(O)[C@H](P)CC | 123 |

| isomer | energy |
|---|---|
| COCCC1CS1 | 0 |
| C=C(S)CCOC | 10 |
| COCC/C=C\S | 10 |
| COCC/C=C/S | 13 |
| COC/C=C/CS | 17 |

| isomer | energy |
|---|---|
| CC1COB1N | 0 |
| CCCOB=N | 76 |
| CC(BN)C=O | 81 |
| CC(B=N)CO | 152 |
| CC(=BN)CO | 230 |

| isomer | energy |
|---|---|
| COC(O)(F)/C=C(\C)CC=O | 0 |
| CO[C@](O)(F)[C@@H]1O[C@H]2C[C@]21C | 115 |
| CO[C@](O)(F)[C@H](O)C1(C)C=C1 | 167 |

| isomer | energy |
|---|---|
| N/C(Br)=C/C=O | 0 |
| NC1=CC(Br)O1 | 81 |
| NC1(Br)C=CO1 | 100 |

| isomer | energy |
|---|---|
| Cc1occ(F)c1C | 0 |
| C=C1OCC(F)=C1C | 43 |
| C=C=C(C)C(F)C=O | 136 |